Addition, calculated (electronic energies, gas phase; relative to separate molecules; closed-shell steps only; ±0.8 kcal/mol)

reaction energy, barrier in kcal/mol
C=NC(=N)NC.SCCCCl>>CNC(=N)NCSCCCCl  -21.2  39.4
Cc1cn[nH]c1Cl.O=C1C=CO1>>CC1=C(Cl)N=N[C@H]1[C@H]1COC1=O  -16.8  47.0
C=C1CC1C#N.COC(O)CF>>CO[C@H](CF)O[C@@]1(C)C[C@@H]1C#N  -27.1  51.7
Cc1c(N)ooc1=O.O=C1CCN1O>>Cc1c(NC2(O)CCN2O)ooc1=O  -2.4  36.3
C[SiH2]CC=O.O=C(O)C#CF>>C[SiH2]/C=C/OC(O)(O)C#CF  11.3  41.5
Cn1[nH][nH]cco1.OCC(=S)C=S>>CN1NNC(OCC(=S)C=S)CO1  -19.8  45.0
C=NC(O)NS.CNCC(C)=O>>CNCC(C)OC/N=C(\O)NS  -21.3  37.7
C[SiH2]CC=O.O=C(O)C#CF>>C[SiH2]C(C=O)C(F)=C=C(O)O  -21.8  48.5
C=C(CC)N=O.NC(N)=C(O)S>>CC/C(CSC(O)=C(N)N)=N/O  -39.5  17.6
C1=C(N2NO2)C1.O/N=C1\NN(O)O1>>ON1N=C(N(O)[C@H]2C[C@@H]2N2NO2)O1  -50.3  25.4
C/C(N)=C(/C)S.CC1=C(C)P1>>C=C1P[C@]1(C)[C@@](C)(N)[C@H](C)S  -17.0  39.6
CC(=O)C(O)O.SC1=COCO1>>C[C@](O)(C(O)O)[C@H]1OCOC1=S  -32.9  13.2
ClC1C=CNC1.S=C1CP2OC12>>Cl[C@H]1CN=C[C@@H]1S[C@H]1CP2O[C@H]12  -21.1  23.0
ClC1C=CCN1.O=C(F)OCF>>O[C@](F)(OCF)[C@@H]1C=CN[C@@H]1Cl  -7.9  58.6
Cc1c(N)ooc1=O.O=C1CCN1O>>CC1=C(N)OOC1(O)ON1CCC1=O  4.4  29.6
CNCC1=CC1.O=c1ccc(=O)so1>>CN/C=C1/C[C@H]1[C@@H]1CC(=O)OSC1=O  -45.8  24.0
CPC(C)=S.CSc1ncco1>>C=C(PC)SC1(SC)NC=CO1  12.9  25.9
N=C(Cl)C1CN1.OCC=S>>N[C@](Cl)(S/C=C/O)[C@H]1CN1  -13.7  28.8
C=C/C=C/O.NCBC#CO>>NCBC(=C=O)CC/C=C/O  -53.6  18.6
C=C=CN.OC1CCN1O>>C=C[C@H](N)O[C@@H]1CCN1O  -28.7  32.8
N#C[C@H]1O[C@@H]1F.NN1C=C1Cl>>NN1C[C@]1(Cl)N=C=C1O[C@@H]1F  -16.1  33.4
C/C(S)=C(/N)O.ON1C=CN1>>C[C@](S)(C(=N)O)[C@H]1CNN1O  -40.9  29.4
C=NC(=N)NC.SCCCCl>>CN/C(N)=N/CC(S)CCCl  -25.8  51.4
C/C(F)=C\Br.O=c1cncno1>>C=C(F)C(Br)N1C=NOC(=O)C1  -17.0  41.5
CS/C(C)=C/O.S=c1cnoo1>>CS[C@](C)(C=O)[C@@]1(S)C=NOO1  -10.3  24.2